Computed reactions and their energies (electronic energies, gas phase; products apart; from a machine-learned potential, ±0.02 eV)

reactant: CC(CCN)N=[N+]=[N-]
product: CC(=N)CCN.N#N
reaction energy: -2.29 eV

reactant: CC(CCN)N=[N+]=[N-]
product: C/C=N/CCN.N#N
reaction energy: -2.05 eV

reactant: CC(CCN)N=[N+]=[N-]
product: C/N=C\CCN.N#N
reaction energy: -1.77 eV

reactant: CC(CCN)N=[N+]=[N-]
product: C/N=C/CCN.N#N
reaction energy: -1.92 eV

reactant: CC(CCN)N=[N+]=[N-]
product: C/C=C/CN.[N-]=[N+]=N
reaction energy: 0.88 eV

reactant: CC(CCN)N=[N+]=[N-]
product: C=CCCN.[N-]=[N+]=N
reaction energy: 0.94 eV

reactant: CC(CCN)N=[N+]=[N-]
product: C=CC.C=N.[N-]=[N+]=N
reaction energy: 1.87 eV

reactant: CC(CCN)N=[N+]=[N-]
product: CC1CCN[N+](=[N-])N1
reaction energy: 1.52 eV


reactant: CC(C=[N+]=[N-])CCF
product: C[C@@H]1C=NN[C@H](F)C1
reaction energy: -1.03 eV